Computed barriers for different R in [R]CO with silane (gas phase, electronic energies; reactants and products apart; closed-shell steps only; lowest routes found; machine-learned potential)

R = trifluoromethoxy: OCOC(F)(F)F.[SiH4] → OC([SiH3])OC(F)(F)F.[H][H]

| R | barrier (kcal/mol) | reaction energy (kcal/mol) |
|---|---|---|
| methylsulfonyl | 77.5 ± 0.5 | 9.9 ± 0.5 |
| amino | 84.7 ± 0.4 | 10.5 ± 0.3 |
| chloro | 78.9 ± 0.3 | 9.1 ± 0.3 |
| fluoro | 81.4 ± 0.3 | 9.0 ± 0.3 |
| trifluoromethoxy | 84.1 ± 0.6 | 11.1 ± 0.6 |
| H | 82.3 ± 0.3 | 9.5 ± 0.2 |
| ethyl | 80.0 ± 0.4 | 9.8 ± 0.3 |